Isomers, calculated energies in kcal/mol (gas phase, no zero-point energy; best shapes found; ±0.6 kcal/mol)

| isomer | energy |
|---|---|
| COC(=O)CN[N+](=O)[O-] | 0.0 |
| COC(=O)C/N=[N+](\[O-])O | 9.4 |
| COC(=O)CO[N+](=N)[O-] | 16.8 |
| COC(=O)/C=[NH+]/N([O-])O | 38.7 |

| isomer | energy |
|---|---|
| CC1NNSC1=C=O | 0.0 |
| C=CC(=C=O)SNN | 7.5 |
| NNSC1=CCC1=O | 11.5 |
| CC1[NH2+][N-]SC1=C=O | 31.1 |

| isomer | energy |
|---|---|
| C[C@H]1C[C@@](O)(CS)NN1 | 0.0 |
| C[C@H]1C[C@](O)(CS)NN1 | 1.0 |
| C=CCC(O)(CS)NN | 15.5 |
| C[C@H]1C[C@](CS)(NN)O1 | 19.8 |

| isomer | energy |
|---|---|
| CN(C=O)CCN | 0.0 |
| CN1CCOC1N | 10.5 |
| CN(C=N)CCO | 11.4 |
| C=CN(C)C(N)O | 16.0 |
| CNCCOC=N | 18.9 |
| CN([C]N)CCO | 34.7 |
| C[NH+]1C[CH-]OC1N | 80.3 |

| isomer | energy |
|---|---|
| CN(C)c1ccc(C(F)F)o1 | 0.0 |
| CN(C)C(=O)/C=C\C=C(F)F | 2.0 |
| CN(C)C1(F)C=C/C(=C\F)O1 | 14.6 |
| CN(C)C(=O)C=C=CC(F)F | 14.8 |
| CN(C)C1C=CC(=C(F)F)O1 | 21.9 |
| CN1C[C@]12C=C[C@H](C(F)F)O2 | 24.9 |

| isomer | energy |
|---|---|
| N#Cc1ccc(CN)o1 | 0.0 |
| N#CC(=O)/C=C\C=C\N | 9.1 |
| N#CC1C=C/C(=C/N)O1 | 13.2 |
| N#CC=C=CC(=O)CN | 27.3 |
| N#CC1=CCC2(CN2)O1 | 28.7 |
| N#CC(=O)C=C=CCN | 31.9 |
| N#C[C@H]1C=C[C@@]2(CN2)O1 | 33.0 |
| N#CC12CC=C(CN1)O2 | 65.7 |